Computed reactions, easiest found (gas phase, no zero-point energy; relative to separate molecules; products apart, ions in contact)

From CCC(O)C(=S)CC(C)=S

| product | reaction energy (kcal/mol) | barrier (kcal/mol) |
|---|---|---|
| CC[C@@H]1O[C@](C)(S)CC1=S | -9.8 ± 0.7 | 28.2 ± 0.7 |
| CC[C@@H](O)C1=C[C@](C)(S)S1 | 6.0 ± 0.7 | 46.2 ± 0.7 |
| C=C(S)C(O)CC.C=C=S | 32.5 ± 0.7 | 58.5 ± 0.7 |
| C=C(S)CC(=S)C(O)CC | 3.0 ± 0.7 | 60.6 ± 0.7 |
| CC[C@@H]1OS[C@@H](C)CC1=S | 1.7 ± 0.7 | 71.5 ± 0.7 |

From C=NC#CC(C)N

| product | reaction energy (kcal/mol) | barrier (kcal/mol) |
|---|---|---|
| CC1[C-]=C=NC[NH2+]1 | 51.8 ± 0.5 | 54.3 ± 0.5 |
| C=N[C]/C=C(/C)N | -5.2 ± 0.5 | 57.0 ± 0.5 |
| CN=C=C=C(C)N | -9.1 ± 0.5 | 69.5 ± 0.5 |
| C#CN=C.CC=N | 21.0 ± 0.5 | 71.3 ± 0.5 |
| C=N[C][C@@H]1C[C@H]1N | 15.1 ± 0.5 | 72.1 ± 0.5 |
| C=CC#CN=C.N | 14.3 ± 0.5 | 72.3 ± 0.5 |
| CN=C=C1NC1C | 13.6 ± 0.5 | 78.7 ± 0.6 |

From CC(C)/C=C/O.[CH2-][S+](C)C

| product | reaction energy (kcal/mol) | barrier (kcal/mol) |
|---|---|---|
| CC(C)/C=C/[O-].C[S+](C)C | -5.9 ± 0.7 | -3.4 ± 0.7 |

From C=C(N)/C(C)=C(/O)C#N

| product | reaction energy (kcal/mol) | barrier (kcal/mol) |
|---|---|---|
| CC1=C(N)CC1(O)C#N | 4.7 ± 0.6 | 33.6 ± 0.6 |
| C=C1NC(=N)C(O)=C1C | -20.2 ± 0.6 | 60.8 ± 0.7 |
| CC(=N)/C(C)=C(/O)C#N | -2.7 ± 0.6 | 62.4 ± 0.6 |
| C/C(N)=C(\C)C(=O)C#N | -18.7 ± 0.6 | 71.4 ± 0.7 |
| C[C@@]1([C@H](O)C#N)CC1=N | 23.6 ± 0.6 | 73.6 ± 2.1 |
| CC1=C(O)C(=N)CC1=N | -21.0 ± 0.6 | 82.3 ± 0.6 |
| C/C(=C\O)C(=N)CC#N | -5.4 ± 0.6 | 112.6 ± 0.8 |

From C/C=C(/O)CS.C=C=CN

| product | reaction energy (kcal/mol) | barrier (kcal/mol) |
|---|---|---|
| C=C[C@@H](N)[C@H](C)C(=O)CS | -43.8 ± 0.7 | 15.2 ± 0.7 |
| C=C[C@@H](N)[C@](O)(C=C)CS | -33.3 ± 0.7 | 32.2 ± 0.7 |
| C=C[C@@H](N)[C@H](C)/C(O)=C\S | -38.9 ± 0.7 | 37.3 ± 0.7 |
| C/C=C(\CS)O/C(C)=C/N | -29.9 ± 0.7 | 49.7 ± 0.7 |

From C#COC(CCC)COC

| product | reaction energy (kcal/mol) | barrier (kcal/mol) |
|---|---|---|
| C=C=O.CC/C=C\COC | -13.9 ± 0.4 | 33.6 ± 0.4 |
| C=C=O.CCC/C=C/OC | -19.5 ± 0.4 | 35.7 ± 0.4 |
| C=C1O[C@@H](COC)C[C@@H]1C | -44.9 ± 0.4 | 70.3 ± 0.4 |
| C#COC(=C)CCC.CO | 13.7 ± 0.4 | 76.0 ± 0.4 |